Easiest reactions found, calculated (electronic energies, gas phase; reactants and products apart; closed-shell steps only)

**C=CN(C)C(O)(OC)P(O)S**
1. C=CN(C)C(=O)P(O)S.CO; barrier 1.52 ± 0.03 eV, ΔE -0.21 ± 0.03 eV  (loss of methanol)
2. C=CN(C)C(O)(OC)P=S.O; barrier 1.53 ± 0.03 eV, ΔE 1.31 ± 0.03 eV  (loss of water)
3. C=CN(C)C(O)OC.OP=S; barrier 2.64 ± 0.03 eV, ΔE 0.17 ± 0.03 eV
4. COC1(O)N(C)CCOP1S; barrier 3.25 ± 0.03 eV, ΔE -0.22 ± 0.03 eV

**CC1(O)CN=C(F)C1**
1. C=C(F)NCC(C)=O; barrier 2.65 ± 0.03 eV, ΔE 0.50 ± 0.02 eV
2. CC1=CC(F)=NC1.O; barrier 2.74 ± 0.03 eV, ΔE 0.38 ± 0.02 eV  (loss of water)
3. CC1=CN=C(F)C1.O; barrier 3.10 ± 0.02 eV, ΔE 0.55 ± 0.02 eV  (loss of water)
4. C=NC(F)CC(C)=O; barrier 3.52 ± 0.02 eV, ΔE 0.46 ± 0.02 eV
5. C/N=C(/F)CC(C)=O; barrier 3.65 ± 0.02 eV, ΔE 0.31 ± 0.02 eV
6. CC(=O)C/N=C(\C)F; barrier 3.66 ± 0.02 eV, ΔE 0.21 ± 0.02 eV
7. C.O=C1CN=C(F)C1; barrier 3.84 ± 0.03 eV, ΔE 0.42 ± 0.02 eV  (loss of methane)

**CC[C@]1(C)[C@H](C)[C@@]1(C)N**
1. C=C(N)C(C)(CC)CC; barrier 3.04 ± 0.09 eV, ΔE -0.36 ± 0.03 eV
2. CC[C@]1(C)[C-](C)[C@@]1(C)[NH3+]; barrier 3.20 ± 0.03 eV, ΔE 3.14 ± 0.03 eV  ([1,3] hydrogen shift)

**C1C2=P13OC23.FC1=C(F)S1**
1. FC1=[S+]C1(F)C1=CO[P-]C1; barrier -0.09 ± 0.03 eV, ΔE -4.05 ± 0.09 eV

**COC1(Br)C(=O)C(C)=C1C**
1. C=O.CC1=C(Br)C(=O)C1C; barrier 2.55 ± 0.03 eV, ΔE 0.84 ± 0.03 eV  (loss of formaldehyde)
2. CC1(C)C(=O)C(=O)C1(C)Br; barrier 3.82 ± 0.03 eV, ΔE -0.35 ± 0.03 eV
3. C=C1C(=O)C(Br)=C1C.CO; barrier 3.87 ± 0.03 eV, ΔE 1.10 ± 0.03 eV  (loss of methanol)

**C=CC=C=CN.CNC(F)N=S**
1. C=C[C@H](C#CN)SN[C@H](F)NC; barrier 0.26 ± 0.09 eV, ΔE -1.41 ± 0.09 eV  (addition)
2. C=C/C=C/C=N.CN/C(F)=N\S; barrier 0.91 ± 0.09 eV, ΔE -1.90 ± 0.09 eV